Isomers by computed energy, kJ/mol (gas phase, no zero-point energy; best shapes found; ±3 kJ/mol)

| isomer | energy |
|---|---|
| C=C(F)C=C(C)C | 0 |
| CC(C)=C=C(C)F | 59 |
| CC1=C(F)C1(C)C | 157 |

| isomer | energy |
|---|---|
| CCC(CC)/C(F)=N/C(C)S | 0 |
| CCC(CC)C(F)N(C)C=S | 0 |
| CCC(CC)C(F)/N=C(/C)S | 9 |
| CCC(CC)C(F)/N=C(\C)S | 15 |
| C/C=[N+](\[S-])C(F)C(CC)CC | 69 |
| CCC(CC)[C@H](F)N1S[C@H]1C | 88 |